[R]C=CCCl with methaniminium (addition): calculated barriers for 5 substituents R (electronic energies, gas phase; relative to the pair in contact; lowest routes found; ±3 kJ/mol)

R = propargyl: C#CC/C=C/CCl.C=[NH2+] → C#CCCC(CCl)[NH+]=C

barrier, kJ/mol
C=[NH2+].CP(C)/C=C/CCl → C=[NH+]C(CCl)CP(C)C: 192
C=[NH2+].FC(F)(F)O/C=C/CCl → C=[NH+]C(CCl)COC(F)(F)F: 173
C=[NH2+].OB(O)/C=C/CCl → C=[NH+]C(CCl)CB(O)O: 168
C#CC/C=C/CCl.C=[NH2+] → C#CCCC(CCl)[NH+]=C: 152
C=[NH2+].CC/C=C/CCl → C=[NH+]C(CCl)CCC: 166